[3+2] cycloaddition, calculated barrier and reaction energy (gas phase, electronic energies; relative to the pair in contact; from a machine-learned potential, ±0.9 kcal/mol)

barrier, reaction energy in kcal/mol
- CC(=O)OCB(O)O.[N-]=[N+]=[N-] → CC1(OCB(O)O)[N-]N=NO1: 28.6, +27.4
- CC(=O)CCOC(C)=O.[N-]=[N+]=[N-] → CC(=O)OCCC1(C)[N-]N=NO1: 33.1, +29.9
- COC(C)=O.[N-]=[N+]=[N-] → COC1(C)[N-]N=NO1: 34.8, +30.9
- COC(=O)CC#N.O=[N+]=O → COC(=O)Cc1non[o+]1: 39.5, +13.3
- CC(=O)CCOC(C)=O.[N-]=[N+]=[N-] → CC(=O)CCOC1(C)[N-]N=NO1: 40.4, +33.5
- CC(=O)OCc1ccc(Cl)cc1.[N-]=[N+]=[N-] → CC(=O)OC[C@@]12C=CC(Cl)=C[C@@H]1[N-]N=N2: 40.9, +28.6